Addition, calculated (electronic energies, gas phase; relative to separate molecules; closed-shell steps only)

reaction energy, barrier in kJ/mol
C=C1CP1CS.CC(F)[SiH2]N>>C[C@H](F)[Si@H](N)C[C@H]1CP1CS  -177 ± 3  180 ± 3
C=CC=C.N=Cc1ccc(F)cc1>>C=C/C=C/C1C=C(C=N)CC=C1F  34 ± 4  252 ± 4
N#CC=N.NO>>N#CC(N)NO  -89 ± 2  168 ± 2
C=CC(=C)OC.CCC=N>>C/C=C(\CC(C)C=N)OC  -89 ± 3  204 ± 9
N#CCC=N.c1c[nH]cn1>>N=CC/C=N/C1C=NC=N1  70 ± 3  286 ± 3
C=P.N=CCN>>C=PNCCN  -130 ± 2  125 ± 2
C=CC(=C)OC.N=CC1CC1>>C=C(OC)C(C)C1(C=N)CC1  -95 ± 3  364 ± 4
C#N.C=CC=N>>C=C=CNC=N  12 ± 2  223 ± 2
N=C[SiH3].Oc1ccccc1>>O=C1C=CC=CC1NC[SiH3]  11 ± 3  173 ± 3
O=c1son(Cl)c1=S.ON1CC=C1Cl>>O=C1SON(Cl)[C@H]1S[C@]1(Cl)C=CN1O  -84 ± 4  113 ± 5